Isomers, calculated energies in kcal/mol (electronic energies, gas phase; best shapes found; ±0.6 kcal/mol)

OCC1COC=N1  0.0
COC/N=C\C=O  27.5
CO/C=N\C1CO1  38.5

FCSC1CCCO1  0.0
C=CCC(O)SCF  8.7
OCC/C=C\SCF  11.1
FCOCCCC=S  12.4

NCCC(N)C=O  0.0
NC/C=C/C(N)O  7.3
NCC[C@@H]1N[C@H]1O  18.2

C[C@@H]1C(=N)SNN[C@@H]1N  0.0
CC(=C=N)C(N)NNS  31.2
CC(=C=N)C(N)[NH2+]N[S-]  54.1

CC1CN(C)C(=N)N=C1N  0.0
CC1CN(C)C(=N)NC1=N  0.2
CC1=C(N)NC(=N)N(C)C1  9.7
CC(CN(C)C#N)=C(N)N  25.3
CNC/C(C)=C(/N)NC#N  28.3
CC1=C(N)[N-]C(=N)[NH+](C)C1  33.7
CC1=C([NH3+])[N-]C(=N)N(C)C1  51.4
CC1=C([NH-])[NH2+]C(=N)N(C)C1  59.6

O=C1C[C@@H]([C@H](F)Cl)NN1  0.0
OC1=C[C@@H]([C@H](F)Cl)NN1  21.7
NN[C@@H](C=C=O)[C@H](F)Cl  32.6